Calculated reactions, lowest barriers found (gas phase, no zero-point energy; relative to separate molecules)

{
 "reactant": "C#N.C=C(C)N",
 "reactions_kj_mol": [
  {
   "product": "CC(=N)CC=N",
   "reaction_energy": -48,
   "barrier": 96,
   "error": 2,
   "type": "addition"
  },
  {
   "product": "C=NCC(=C)N",
   "reaction_energy": -4,
   "barrier": 193,
   "error": 2,
   "type": "addition"
  },
  {
   "product": "C=NCC(C)=N",
   "reaction_energy": -13,
   "barrier": 196,
   "error": 2,
   "type": "addition"
  },
  {
   "product": "CC1(N)C=NC1",
   "reaction_energy": 25,
   "barrier": 292,
   "error": 9,
   "type": "[2+2] cycloaddition"
  },
  {
   "product": "NC1CC=NC1",
   "reaction_energy": -68,
   "barrier": 313,
   "error": 2
  }
 ]
}

---

{
 "reactant": "C#N.C/C=C/C(F)F",
 "reactions_kj_mol": [
  {
   "product": "C=CC(C=N)C(F)F",
   "reaction_energy": -23,
   "barrier": 151,
   "error": 2,
   "type": "addition"
  },
  {
   "product": "CC(C=N)C=C(F)F",
   "reaction_energy": -14,
   "barrier": 183,
   "error": 2,
   "type": "addition"
  },
  {
   "product": "C=NC(C)C=C(F)F",
   "reaction_energy": 14,
   "barrier": 205,
   "error": 2,
   "type": "addition"
  }
 ]
}